Calculated reactions, lowest barriers found (gas phase, no zero-point energy; products apart; ±0.5 kcal/mol)

# COC1(Cl)CCN1

| product | barrier (kcal/mol) | reaction energy (kcal/mol) | kind |
|---|---|---|---|
| COC1=NCC1.Cl | 17 | 11 | loss of hydrogen chloride |
| COC1=CCN1.Cl | 27 | 26 | loss of hydrogen chloride |
| CO.ClC1=NCC1 | 64 | 21 | loss of methanol |